Calculated reactions, lowest barriers found (gas phase, no zero-point energy; products apart; closed-shell steps only)

**C=C=C1OC12C[SiH2]C2=N**
1. C=C1C(=O)C12C[SiH2]C2=N; barrier 96 ± 9 kJ/mol, ΔE = -64 ± 3 kJ/mol  ([1,3] shift of a group)
2. C=C=C1O[SiH2]C(=N)C1=C; barrier 151 ± 3 kJ/mol, ΔE = -253 ± 3 kJ/mol
3. C=C=C(O)C1=C[SiH2]C1=N; barrier 215 ± 3 kJ/mol, ΔE = -118 ± 3 kJ/mol
**CC1=C=CC=C1N**
1. CC#C/C=C\[C]N; barrier 95 ± 9 kJ/mol, ΔE = 17 ± 9 kJ/mol  (ring opening)
2. C=C1C=CC=C1N; barrier 192 ± 9 kJ/mol, ΔE = -244 ± 9 kJ/mol  ([1,3] hydrogen shift)
3. CC1=CC=CC1=N; barrier 304 ± 9 kJ/mol, ΔE = -252 ± 9 kJ/mol  ([1,5] hydrogen shift)
4. CC1=C(N)C=C=C1; barrier 314 ± 9 kJ/mol, ΔE = 0 ± 9 kJ/mol  ([1,5] hydrogen shift)
5. CC1=C=C(N)C=C1; barrier 324 ± 9 kJ/mol, ΔE = -4 ± 9 kJ/mol  ([1,5] shift of a group)
**CNC1=CC/C1=N/O**
1. C=CC(=C=NO)NC; barrier 182 ± 3 kJ/mol, ΔE = 57 ± 2 kJ/mol  (ring opening)
2. CNC1=CCC1N=O; barrier 330 ± 2 kJ/mol, ΔE = 75 ± 2 kJ/mol  ([1,3] hydrogen shift)
3. C/N=C1/CC/C1=N/O; barrier 338 ± 2 kJ/mol, ΔE = 1 ± 2 kJ/mol  ([1,3] hydrogen shift)
4. CNC1=CC=C1NO; barrier 389 ± 2 kJ/mol, ΔE = 210 ± 2 kJ/mol  ([1,3] hydrogen shift)
**CCSC(O)C(=O)CC**
1. CC/C(O)=C\O.CC=S; barrier 208 ± 3 kJ/mol, ΔE = 160 ± 3 kJ/mol
2. CCC(=O)C=O.CCS; barrier 217 ± 3 kJ/mol, ΔE = 82 ± 3 kJ/mol
3. CCS/C(O)=C(\O)CC; barrier 293 ± 3 kJ/mol, ΔE = 38 ± 3 kJ/mol  ([1,3] hydrogen shift)
4. C=C.CCSC(O)C=O; barrier 366 ± 3 kJ/mol, ΔE = 138 ± 3 kJ/mol  (loss of ethylene)
5. CC=C=O.CCSCO; barrier 383 ± 3 kJ/mol, ΔE = 135 ± 3 kJ/mol
**COC1=C2C[C@H]2N([C@H](C)N)O1**
1. C=C(/C=N/C(C)N)C(=O)OC; barrier 52 ± 3 kJ/mol, ΔE = -401 ± 3 kJ/mol
**CN(C)OCC(=S)CCP**
1. C=C(S)CON(C)C.C=P; barrier 171 ± 3 kJ/mol, ΔE = 117 ± 3 kJ/mol
2. CN(C)OCC1CCPS1; barrier 185 ± 3 kJ/mol, ΔE = -131 ± 3 kJ/mol
3. CNC.O=CC(=S)CCP; barrier 194 ± 3 kJ/mol, ΔE = -92 ± 3 kJ/mol  (loss of dimethylamine)
4. C=NC.OCC(=S)CCP; barrier 236 ± 3 kJ/mol, ΔE = -77 ± 3 kJ/mol
**C=C1CN[C@H]2S[C@H]2O1**
1. O=C1CNC=CSC1; barrier 136 ± 2 kJ/mol, ΔE = -63 ± 2 kJ/mol
2. C=C1CNCC(=S)O1; barrier 180 ± 2 kJ/mol, ΔE = -26 ± 2 kJ/mol
3. C=C1CNC=C(S)O1; barrier 186 ± 2 kJ/mol, ΔE = -3 ± 2 kJ/mol
4. C=C1CNC(=S)CO1; barrier 204 ± 2 kJ/mol, ΔE = -62 ± 2 kJ/mol
5. C=C1CNC(S)=CO1; barrier 219 ± 2 kJ/mol, ΔE = -7 ± 2 kJ/mol
6. C=C1CN=CC(S)O1; barrier 236 ± 2 kJ/mol, ΔE = -6 ± 2 kJ/mol
**C=CC([SiH2]NO)C(C)C**
1. C=C[C@H](C(C)C)[Si@H](N)O; barrier 184 ± 3 kJ/mol, ΔE = -365 ± 3 kJ/mol
2. C=C[C@H](C(C)C)[Si@@H](N)O; barrier 197 ± 3 kJ/mol, ΔE = -365 ± 3 kJ/mol
3. CC(C)C1CCON[SiH2]1; barrier 276 ± 3 kJ/mol, ΔE = -47 ± 3 kJ/mol